Calculated reaction energies (gas phase, electronic energies; machine-learned potential, ±0.6 kcal/mol)

# CC(=O)N1C(C)C1(C)C
1. C=C(C)C(C)/N=C(/C)O; reaction energy -0.4 kcal/mol
2. C=CC(C)(C)/N=C(/C)O; reaction energy 1.6 kcal/mol
3. C=C(C)C(C)NC(C)=O; reaction energy -13.4 kcal/mol